Isomers by computed energy, eV (gas phase, no zero-point energy; best shapes found; from a machine-learned potential, ±0.02 eV)

| isomer | energy |
|---|---|
| CC#CCC(C)(C)Br | 0.00 |
| CC#CC(C)(C)CBr | 0.13 |
| CC#CC(C)(Br)CC | 0.13 |
| CC(C)(CBr)C1=CC1 | 1.07 |

---

| isomer | energy |
|---|---|
| CO[SiH](SC)SC | 0.00 |
| CO[SiH](C)SSC | 0.28 |
| CO[SiH](C)S(C)=S | 1.20 |
| COS[SiH](C)SC | 1.78 |

---

| isomer | energy |
|---|---|
| Cc1[nH]cc(F)c1Cl | 0.00 |
| Cn1cc(F)c(Cl)c1 | 0.34 |
| CC1N=CC(F)=C1Cl | 0.50 |
| CC1=NC=C(F)C1Cl | 0.64 |
| CC1(Cl)C=NC=C1F | 0.76 |

---

| isomer | energy |
|---|---|
| C=C(/C(C)=C\O)/C(O)=C\C | 0.00 |
| C#CC(C)(CO)/C(O)=C\C | 0.94 |
| C=C[C@@]1(O)C(=C)[C@@]1(C)CO | 1.22 |
| C=C1[C@@](C)(CO)[C@]12O[C@@H]2C | 1.86 |

---

| isomer | energy |
|---|---|
| O=C(OCCO)C1CC=CO1 | 0.00 |
| O=C[C@@H]1C[C@H]1C(=O)OCCO | 0.02 |
| OCCO/C(O)=C1/CC=CO1 | 1.14 |
| OCCO[C@@]1(O)[C@@H]2C=C[C@H]1O2 | 2.18 |
| O=C(OCCO)C1C=C[CH-][OH+]1 | 3.15 |

---

| isomer | energy |
|---|---|
| CC1=CC(C)OC1=S | 0.00 |
| C=C/C=C(\C)C(=O)S | 0.47 |
| C/C=C/C(=O)C(C)=S | 0.73 |
| C=C(/C=C/C)C(O)=S | 0.75 |
| C/C=C/C1(C)SC1=O | 0.84 |
| CC=C=C(C)C(O)=S | 1.10 |

---

| isomer | energy |
|---|---|
| C=N[C@@H]1CC[Si@@]1(C)NN | 0.00 |
| C=N/C(CC)=[Si](/C)NN | 0.99 |
| C=[Si](CC/C=N/C)NN | 1.10 |
| C=NCCC/[Si](C)=N/N | 1.14 |

---

| isomer | energy |
|---|---|
| C=N/N=C(/C)C(C)C | 0.00 |
| C=C(/N=N/C)C(C)C | 0.33 |
| C=NNC(=C)C(C)C | 0.34 |
| CC(C)C1=NN(C)C1 | 0.64 |

---

| isomer | energy |
|---|---|
| CCC[C@@H]1CC[C@H](C)CS1 | 0.00 |
| CCCC1CCCCCS1 | 0.32 |
| C=CC(CCC)SCCC | 0.93 |

---

| isomer | energy |
|---|---|
| [BH3-]/[O+]=C/C1CO1 | 0.00 |
| [BH3-][OH+]/C=C1\CO1 | 1.02 |
| [BH3-]O/C=C/[O+]=C | 1.43 |